[1,3] shift of a group, calculated reaction energy and barrier (gas phase, no zero-point energy; closed-shell steps only; machine-learned potential)

(reaction energy, barrier; kcal/mol)
O=C1ON=C=C2CC12 → N#C[C@]12C[C@H]1C(=O)O2: -82 ± 1, 1 ± 1
O=C1C=CC([O-])(F)C(c2ccc(Cl)cc2)=C1 → O=C1C=CC([O-])=C(c2ccc(Cl)cc2)C1F: -2 ± 1, 14 ± 1
CC([SiH3])C=O → C/C=C\O[SiH3]: -13 ± 1, 33 ± 1
NC1=NC1Cl → NC1(Cl)C=N1: 10 ± 1, 34 ± 1
CC(=S)C(C)(O)Br → C/C(O)=C(/C)SBr: 2 ± 1, 36 ± 2
C[Si](C)(C)C(C=O)CCCO → C[Si](C)(C)O/C=C/CCCO: -14 ± 1, 37 ± 1
C[SiH]1CC(=O)CCN1 → C=C1CCN[SiH](C)O1: -11 ± 1, 38 ± 1
O=CC(CBr)B(O)O → OB(O)O/C=C\CBr: -18 ± 1, 38 ± 1
N[C@H]1OC2=COC[C@H]21 → N[C@H]1O[C@@]2(C=O)C[C@@H]12: -13 ± 1, 44 ± 2
CCN(C#COC)C(=N)O → CCN(C(=N)O)C(C)=C=O: -41 ± 1, 46 ± 2
CC/C=C/N(CC)OCC → CC/N=C/C(CC)OCC: -34 ± 1, 46 ± 2
C=CC(F)C(=S)C#CF → C=CC(F)C#CC(F)=S: -19 ± 1, 47 ± 1
S=NC1OCCO1 → C1=NSOCCO1: -13 ± 2, 51 ± 2
C=C(NC)O/C=N/C → C/N=C/CC(=O)NC: -27 ± 1, 54 ± 1
CC#CC(C=O)C[SiH3] → CC(=C=CC[SiH3])C=O: -6 ± 1, 54 ± 1
C/C(S)=C(/N)CP → C=C(N)C(C)(P)S: 4 ± 1, 56 ± 1
CN(C)CCC=O → C=COCN(C)C: 12 ± 1, 59 ± 1
C=C(C)OC(=O)NC → CNC(=O)CC(C)=O: -11 ± 1, 60 ± 1
C=C(OCC)N(C)N → C=C([O-])[N+](C)(N)CC: 8 ± 1, 62 ± 1
SC1(C#CCl)CC1 → SC(Cl)=C=C1CC1: 4 ± 1, 66 ± 1
CC(N)C#CCO → C=C=C(O)C(C)N: -6 ± 1, 67 ± 1
CC(C=O)B(O)O → CO/C=C\B(O)O: 16 ± 1, 88 ± 1
CC(C)CCC=O → C=COCC(C)C: 15 ± 1, 90 ± 1
CC(C=O)CF → CO/C=C\CF: 20 ± 1, 95 ± 1